Easiest reactions found, calculated (gas phase, no zero-point energy; products apart; closed-shell steps only)

Reactions of NC(N)OC1CN1
* N=CN.NCC=O, reaction energy -10.0 ± 0.5 kcal/mol, activation energy 26.5 ± 0.5 kcal/mol
* N=CCOC(N)N, reaction energy -11.9 ± 0.5 kcal/mol, activation energy 61.7 ± 2.1 kcal/mol
* CC(=N)OC(N)N, reaction energy -33.8 ± 0.5 kcal/mol, activation energy 62.6 ± 2.1 kcal/mol
* C/N=C/OC(N)N, reaction energy -22.0 ± 0.5 kcal/mol, activation energy 64.6 ± 0.5 kcal/mol
* C1=NC1.NC(N)O, reaction energy 24.0 ± 0.5 kcal/mol, activation energy 67.7 ± 0.5 kcal/mol

Reactions of CCC(=S)C(N)Cl
* CCC(=S)C=N.Cl, reaction energy 15.2 ± 0.5 kcal/mol, activation energy 25.2 ± 0.5 kcal/mol
* CCC(N)C(=S)Cl, reaction energy 1.8 ± 0.5 kcal/mol, activation energy 39.9 ± 0.5 kcal/mol
* C/C=C(/S)C(N)Cl, reaction energy 3.1 ± 0.5 kcal/mol, activation energy 55.8 ± 0.5 kcal/mol
* CC/C(S)=C(/N)Cl, reaction energy 1.0 ± 0.5 kcal/mol, activation energy 63.8 ± 0.5 kcal/mol
* C/C=C(\S)C(N)Cl, reaction energy 1.6 ± 0.5 kcal/mol, activation energy 67.6 ± 0.5 kcal/mol
* NC(Cl)C1(S)CC1, reaction energy 9.0 ± 0.5 kcal/mol, activation energy 75.6 ± 2.1 kcal/mol

Reactions of C/N=N/C1=C(C)N(N)CN1
* C/N=N/[C-]1[NH+]=CN(N)C1C, reaction energy 21.9 ± 0.7 kcal/mol, activation energy 64.0 ± 0.7 kcal/mol

Reactions of C/C=C(/C)N=C=C=O
* C=C/C(C)=N\C=C=O, reaction energy -19.8 ± 0.6 kcal/mol, activation energy 23.7 ± 0.6 kcal/mol
* CC1=NC(=C=O)C1C, reaction energy -12.0 ± 0.6 kcal/mol, activation energy 35.4 ± 0.6 kcal/mol
* C=C=CC.N#CC=O, reaction energy 5.2 ± 0.6 kcal/mol, activation energy 42.8 ± 0.6 kcal/mol

Reactions of O=NSC#CC1OCO1
* O=NC(=C=S)C1OCO1, reaction energy -14.0 ± 0.6 kcal/mol, activation energy 14.5 ± 0.6 kcal/mol
* C=O.O=CC#CSN=O, reaction energy -3.3 ± 0.6 kcal/mol, activation energy 36.6 ± 0.6 kcal/mol

Reactions of OC1(Cl)C=CNO1
* Cl.O=c1cc[nH]o1, reaction energy -11.0 ± 0.5 kcal/mol, activation energy 8.8 ± 0.5 kcal/mol
* O=C(Cl)/C=C\NO, reaction energy -9.0 ± 0.5 kcal/mol, activation energy 31.2 ± 0.6 kcal/mol
* N=CC(Cl)C(=O)O, reaction energy -46.7 ± 0.5 kcal/mol, activation energy 32.7 ± 0.5 kcal/mol

Reactions of C=C1N=C(OC)CNS1
* CO/C(C=N)=N/C(C)=S, reaction energy -0.6 ± 0.6 kcal/mol, activation energy 65.2 ± 0.7 kcal/mol
* COC12CNSC(=N1)C2, reaction energy 54.4 ± 0.6 kcal/mol, activation energy 67.2 ± 0.7 kcal/mol
* COC1=NC2(C)SN2C1, reaction energy 3.0 ± 0.6 kcal/mol, activation energy 72.5 ± 0.6 kcal/mol
* CC1=NC2(CNS1)CO2, reaction energy 8.5 ± 0.6 kcal/mol, activation energy 93.8 ± 0.6 kcal/mol

Reactions of C=C(CC(O)C(=C)O)OC
* C=C1O[C@](C)(OC)C[C@H]1O, reaction energy -13.7 ± 0.4 kcal/mol, activation energy 37.9 ± 0.5 kcal/mol
* C=C(C)OC.C=C(O)C=O, reaction energy 7.9 ± 0.4 kcal/mol, activation energy 38.6 ± 0.4 kcal/mol
* CO[C@]1(C)CC(=O)[C@H](O)C1, reaction energy -23.6 ± 0.4 kcal/mol, activation energy 41.9 ± 0.5 kcal/mol
* C=C(CC/C(O)=C\O)OC, reaction energy 2.8 ± 0.4 kcal/mol, activation energy 49.5 ± 0.4 kcal/mol
* C=C(CC(O)C(C)=O)OC, reaction energy -14.7 ± 0.4 kcal/mol, activation energy 50.7 ± 0.4 kcal/mol